Calculated reactions, lowest barriers found (gas phase, no zero-point energy; products apart; closed-shell steps only; from a machine-learned potential, ±0.6 kcal/mol)

C[C@H]1C[C@@](Cl)(CCl)C1=O
* C=C(Cl)CCl.CC=C=O, ΔE 28.3 kcal/mol, Ea = 54.1 kcal/mol  (retro-[2+2] cycloaddition)
* CC1CC(Cl)(Cl)CC1=O, ΔE -19.1 kcal/mol, Ea = 61.6 kcal/mol
* CC1C=C(CCl)C1=O.Cl, ΔE 18.7 kcal/mol, Ea = 63.8 kcal/mol  (loss of hydrogen chloride)
* CC1C/C(=C/Cl)C1=O.Cl, ΔE 19.8 kcal/mol, Ea = 64.3 kcal/mol  (loss of hydrogen chloride)
* C[C@@]1(C=O)C[C@@]1(Cl)CCl, ΔE 10.5 kcal/mol, Ea = 70.7 kcal/mol
* CC1CCC(Cl)(Cl)C1=O, ΔE -15.4 kcal/mol, Ea = 74.0 kcal/mol
* CC1=C(O)C(Cl)(CCl)C1, ΔE 9.0 kcal/mol, Ea = 77.6 kcal/mol

CONCC#CCl
* CO.N=CC#CCl, ΔE -21.1 kcal/mol, Ea = 56.1 kcal/mol  (loss of methanol)
* C=O.NCC#CCl, ΔE -22.5 kcal/mol, Ea = 70.2 kcal/mol  (loss of formaldehyde)

CC[C@]1(F)N[C@@]1(C)[C@H](O)[SiH3]
* CCC1=N[C@@]1(C)[C@H](O)[SiH3].F, ΔE 19.1 kcal/mol, Ea = 53.6 kcal/mol  (loss of hydrogen fluoride)
* CC[C@]1(F)N[C@@]1(C)C[SiH2]O, ΔE -47.7 kcal/mol, Ea = 59.6 kcal/mol
* C=C([C@H](O)[SiH3])[C@](N)(F)CC, ΔE -8.8 kcal/mol, Ea = 64.4 kcal/mol
* C/C=C(\F)[C@@](C)(N)[C@H](O)[SiH3], ΔE -8.4 kcal/mol, Ea = 76.3 kcal/mol
* CC[C@]1(F)N[C@@H]1C.O=C[SiH3], ΔE 22.8 kcal/mol, Ea = 81.8 kcal/mol

NC[C@H]1CS[C@@H](O)CO1
* NCC(CS)OCC=O, ΔE 14.1 kcal/mol, Ea = 52.3 kcal/mol
* NC/C=C/SC(O)CO, ΔE 12.9 kcal/mol, Ea = 75.9 kcal/mol
* NCC1CSC=CO1.O, ΔE 9.1 kcal/mol, Ea = 76.0 kcal/mol  (loss of water)
* C=N.OC1C[OH+][CH-]CS1, ΔE 106.0 kcal/mol, Ea = 96.6 kcal/mol
* C=N.OC1COCCS1, ΔE 25.3 kcal/mol, Ea = 111.7 kcal/mol

CC1(OC(F)(Br)C[SiH3])CC1
* CC1(O/C(Br)=C\[SiH3])CC1.F, ΔE 21.5 kcal/mol, Ea = 54.5 kcal/mol  (loss of hydrogen fluoride)
* C=C(C)COC(F)(Br)C[SiH3], ΔE -6.8 kcal/mol, Ea = 68.5 kcal/mol
* C/C=C(\C)OC(F)(Br)C[SiH3], ΔE -5.5 kcal/mol, Ea = 72.0 kcal/mol
* C=C[C@H](C)O[C@@](F)(Br)C[SiH3], ΔE -5.8 kcal/mol, Ea = 72.4 kcal/mol

C=CN(N)N=C(C)C
* C=C/N=N/C(=C)C.N, ΔE -4.3 kcal/mol, Ea = 48.6 kcal/mol  (loss of ammonia)
* C=CN(N)NC(=C)C, ΔE 7.8 kcal/mol, Ea = 65.7 kcal/mol  ([1,3] hydrogen shift)